Isomers, calculated energies in kcal/mol (gas phase, electronic energies; best shapes found; machine-learned potential, ±0.8 kcal/mol)

| isomer | energy |
|---|---|
| [BH3-]O[P+](OC)(OC)OCON=O | 0.0 |
| [BH3-]O[P+](OC)(OC)OC[N+](=O)[O-] | 6.1 |
| BO[PH](OC)(OC)OC[N+](=O)[O-] | 10.1 |
| [BH3-][OH+]P1(OC)(OC)OC=[N+]([O-])O1 | 34.8 |

| isomer | energy |
|---|---|
| C#C/C=C\C(=O)OCCF | 0.0 |
| O=C=CC=C=COCCF | 21.0 |
| FCCOC1=CC=C=CO1 | 36.1 |
| FCCOC1=CC2C=C2O1 | 63.9 |